Calculated reactions, lowest barriers found (gas phase, electronic energies; relative to separate molecules; products apart, ions in contact; closed-shell steps only)

**CC1=NC1(C)C.N#CNC(O)S**
→ CC1(C)N[C@@]1(C)N=C=N[C@H](O)S: barrier 19 ± 1 kcal/mol; reaction energy -23 ± 1 kcal/mol  (addition)
→ CC#[N+]C(C)C.N#C[N-]C(O)S: barrier 39 ± 1 kcal/mol; reaction energy 1 ± 1 kcal/mol
→ C/C(=N/C(C)C)N(C#N)C(O)S: barrier 41 ± 1 kcal/mol; reaction energy -34 ± 1 kcal/mol

* * *

**C=CO[C@@](C)(Cl)[C@H](Br)OC**
→ C=CO/C(C)=C(/Br)OC.Cl: barrier 43 ± 1 kcal/mol; reaction energy 22 ± 1 kcal/mol  (loss of hydrogen chloride)
→ C=C(Cl)C(Br)OC.CC=O: barrier 54 ± 1 kcal/mol; reaction energy 9 ± 1 kcal/mol  (loss of acetaldehyde)
→ CC=O.CO/C(Br)=C(\C)Cl: barrier 56 ± 1 kcal/mol; reaction energy 10 ± 1 kcal/mol  (loss of acetaldehyde)
→ C=CO[C@@H](CCl)[C@H](Br)OC: barrier 68 ± 1 kcal/mol; reaction energy 2 ± 1 kcal/mol
→ C=C(Cl)C(Br)OC.C=CO: barrier 74 ± 1 kcal/mol; reaction energy 19 ± 1 kcal/mol

* * *

**CSCN=S.N=C=C(Br)N=O**
→ CSC/N=S1/ON=C(Br)C1=N: barrier 5 ± 2 kcal/mol; reaction energy -38 ± 2 kcal/mol  ([4+1] cycloaddition)
→ CSC/N=[SH]\O/N=C(/Br)C#N: barrier 9 ± 2 kcal/mol; reaction energy -28 ± 2 kcal/mol  (addition)
→ CSCN1SON=C(Br)C1=N: barrier 10 ± 2 kcal/mol; reaction energy -61 ± 2 kcal/mol  ([4+2] cycloaddition)

* * *

**CC1(Cl)COCNN1**
→ CC1=NNCOC1.Cl: barrier 21 ± 1 kcal/mol; reaction energy 14 ± 1 kcal/mol  (loss of hydrogen chloride)
→ CC1=COCNN1.Cl: barrier 29 ± 1 kcal/mol; reaction energy 21 ± 1 kcal/mol  (loss of hydrogen chloride)
→ C=NNC(C)(Cl)CO: barrier 66 ± 1 kcal/mol; reaction energy 7 ± 1 kcal/mol
→ C[C@@]1(Cl)CO[C@@H](N)N1: barrier 101 ± 1 kcal/mol; reaction energy -21 ± 1 kcal/mol

* * *

**CC(C)=CCN.CC([SiH3])NN**
→ CC([SiH3])NNC(C)(C)CCN: barrier 57 ± 1 kcal/mol; reaction energy -20 ± 1 kcal/mol  (addition)
→ C=CC(C)(C)C(C)NN.N[SiH3]: barrier 81 ± 2 kcal/mol; reaction energy -22 ± 1 kcal/mol

* * *

**C=C(C)C(O)/N=C/O**
→ C=C(C)C(O)NC=O: barrier 38 ± 1 kcal/mol; reaction energy -13 ± 1 kcal/mol  ([1,3] hydrogen shift)
→ CC1(C)C(O)N1C=O: barrier 59 ± 1 kcal/mol; reaction energy 4 ± 1 kcal/mol
→ C=C1C[C@@H](O)N[C@@H]1O: barrier 68 ± 1 kcal/mol; reaction energy -4 ± 1 kcal/mol
→ C[C@@H]1C[C@H](O)N=C1O: barrier 71 ± 1 kcal/mol; reaction energy -23 ± 1 kcal/mol